Calculated reactions and barriers (gas phase, electronic energies; products apart; closed-shell steps only)

reactant: C[C:1]1([NH:2]O)CN[CH2:3]1
product: C/[C:1](CN[CH3:3])=[N:2]/O
bonds: broken C1–C3, N2–H4; formed C3–H4
barrier: 270 ± 9 kJ/mol
reaction energy: -68 ± 2 kJ/mol

reactant: C[C:1]1(NO)[CH2:2][NH:3][CH2:4]1
product: C[C:1](NO)=[CH2:4].[CH2:2]=[NH:3]
bonds: broken C1–C2, N3–C4
barrier: 282 ± 9 kJ/mol
reaction energy: 51 ± 2 kJ/mol

reactant: C[C:1]1([NH:2]O)CN[CH2:3]1
product: C[C:1]1=[CH:3]NC1.O[NH2:2]
bonds: broken C1–N2, C3–H4; formed N2–H4
barrier: 334 ± 2 kJ/mol
reaction energy: 108 ± 2 kJ/mol

reactant: C[C@H]1CO[C@@H]2C[NH:1][C@@H:2]2[O:3]1
product: C[C@@H](CO[C@@H]1C[N:1]=[CH:2]1)[OH:3]
bonds: broken N1–H4, C2–O3; formed O3–H4
barrier: 256 ± 3 kJ/mol
reaction energy: 55 ± 3 kJ/mol

reactant: C[C@H]1CO[C@@H:1]2[CH2:2][NH:3][C@@H:4]2O1
product: CC(CO[CH:1]=[CH2:2])O[CH:4]=[NH:3]
bonds: broken C1–C4, C2–N3
barrier: 281 ± 9 kJ/mol
reaction energy: -26 ± 3 kJ/mol

reactant: C1N[C@H]2[C@@H]1OC[C@H:2]([CH3:1])[O:3]2
product: C1N[C@H]([OH:3])[C@@H]1OC[CH:2]=[CH2:1]
bonds: broken C1–H4, C2–O3; formed O3–H4
barrier: 284 ± 3 kJ/mol
reaction energy: 47 ± 3 kJ/mol

reactant: C[C@H]1C[O:1][C@H:2]2[C@H](N[CH2:3]2)O1
product: C[C@@H](C[OH:1])O[C@H]1N[CH:3]=[CH:2]1
bonds: broken O1–C2, C3–H4; formed O1–H4
barrier: 319 ± 3 kJ/mol
reaction energy: 53 ± 3 kJ/mol

reactant: C[C@H:1]1[CH2:2]O[C@@H]2CN[C@@H]2[O:3]1
product: C/[CH:1]=[CH:2]/O[C@@H]1CN[C@@H]1[OH:3]
bonds: broken C1–O3, C2–H4; formed O3–H4
barrier: 329 ± 3 kJ/mol
reaction energy: 32 ± 3 kJ/mol

reactant: C[C@@H:1]1O[C@H]2NC[C@H]2[O:3][CH2:2]1
product: C[C:1](O[C@H]1NC[C@H]1[OH:3])=[CH2:2]
bonds: broken C1–H4, C2–O3; formed O3–H4
barrier: 345 ± 3 kJ/mol
reaction energy: 20 ± 3 kJ/mol